C=CC(=O)CCF with 8 partners: lowest calculated barriers found (gas phase, electronic energies; relative to separate molecules; closed-shell steps only; ±0.7 kcal/mol)

barrier and reaction energy in kcal/mol
trimethylphosphine → CP(C)CC/C=C(\O)CCF   53.5   -10.6
formaldehyde oxide → C=CC1(CCF)OCOO1   -3.6   -48.6
boron trifluoride → C=CC(F)(CCF)OB(F)F   15.7   -0.1
formonitrile oxide → C=CC1(CCF)OC=NO1   15.6   -31.6
dimethylborane → CB(C)C(C)C(=O)CCF   4.3   -35.6
methyl vinyl ether → C=C/C(=C\CF)OC(C)OC   37.5   -9.1
methyl hydroperoxide → COOC(C)C(=O)CCF   43.6   -21.0
hydrogen fluoride → O/C(=C\CF)CCF   24.2   -2.3